Calculated barriers (gas phase, no zero-point energy; closed-shell steps only; machine-learned potential, ±3 kJ/mol)

product, barrier (kJ/mol)

# CC(=O)N1COC1N
C=NC(C)=O.NC=O	142  (retro-[2+2] cycloaddition)
C=O.CC(=O)/N=C/N	146  (retro-[2+2] cycloaddition)
C/C(O)=N\COC=N	163
C=C(O)N1COC1N	286  ([1,3] hydrogen shift)

# CC(C)C(O)N(C)C
CC(C)C=O.CNC	158  (loss of dimethylamine)
CC(C)=CN(C)C.O	236  (loss of water)
CCC.CN(C)C=O	321
C/N=C/C(C)C.CO	398  (loss of methanol)
C=CC.O.[CH]N(C)C	442
CN(C)C(C)(C)CO	490

# CCO/C(Br)=C\C(C)O
C=C.CC(O)CC(=O)Br	162  (loss of ethylene)
Br.CCOC#CC(C)O	227  (loss of hydrogen bromide)
C=C.CC(O)/C=C(\O)Br	261  (loss of ethylene)
C/C=C/C(O)(Br)OCC	289  ([1,3] shift of a group)
CCO[C@H](Br)[C@H]1O[C@@H]1C	326

# C/N=C1/C=CCOC1=O
C=[NH+]C1=C([O-])OCC=C1	255  ([1,2] hydrogen shift)
C=NC1=CCCOC1=O	368  ([1,5] hydrogen shift)